Lowest calculated barriers found (gas phase, no zero-point energy; products apart, ions in contact; closed-shell steps only)

Start: CO/C(=C\CCl)C1CC1

| product | barrier (kJ/mol) | reaction energy (kJ/mol) |
|---|---|---|
| C=C/C=C(\CCCl)OC | 247 ± 9 | -51 ± 3 |
| C=C(C)/C(=C/CCl)OC | 300 ± 9 | -43 ± 3 |
| C=CC1=CCC[O+]1C.[Cl-] | 306 ± 9 | 190 ± 3 |
| CC(CCl)C(=O)C1CC1 | 312 ± 3 | -113 ± 3 |
| CO.ClCC=C=C1CC1 | 348 ± 3 | 171 ± 3 |
| CO[C@]1(CCCl)[C@H]2C[C@H]21 | 350 ± 3 | 85 ± 3 |
| CC/C=C(/C=C\Cl)OC | 372 ± 3 | -23 ± 3 |

---

Start: Br/C(=C/Cc1ccccc1)C1CC1

| product | barrier (kJ/mol) | reaction energy (kJ/mol) |
|---|---|---|
| CC/C=C(Br)\C=C\c1ccccc1 | 228 ± 9 | -56 ± 4 |

---

Start: CS/C(=C/C1CCC1)C1CC1

| product | barrier (kJ/mol) | reaction energy (kJ/mol) |
|---|---|---|
| CC/C=C(\C=C1CCC1)SC | 230 ± 9 | -44 ± 3 |
| CC/C=C(/C=C1CCC1)SC | 259 ± 3 | -45 ± 3 |
| CCC/C=C/C(SC)=C1CC1 | 275 ± 3 | 0 ± 3 |